Lowest calculated barriers found (gas phase, electronic energies; reactants and products apart; closed-shell steps only; from a machine-learned potential)

reaction, barrier, reaction energy (kcal/mol)
COC1(CO)CN1 -> C/N=C(\CO)OC | 62.4 ± 0.5 | -18.8 ± 0.5
COC1(CO)CN1 -> CO.OCC1=NC1 | 63.7 ± 0.5 | 25.7 ± 0.5
COC1(CO)CN1 -> CO/C(=C/O)CN | 71.2 ± 0.6 | -12.9 ± 0.5
COC1(CO)CN1 -> CNCC(=O)CO | 71.7 ± 0.5 | -26.1 ± 0.5
COC1(CO)CN1 -> CO.O/C=C1/CN1 | 82.3 ± 0.5 | 29.1 ± 0.5
COC1(CO)CN1 -> COCC1(O)CN1 | 82.6 ± 0.5 | -1.9 ± 0.5
N/C=C(\N)C(F)(Cl)CO -> C=O.NC/C(N)=C(\F)Cl | 42.9 ± 0.6 | 29.9 ± 0.6
N/C=C(\N)C(F)(Cl)CO -> C=O.NC/C(N)=C(/F)Cl | 48.4 ± 0.6 | 29.9 ± 0.6
N/C=C(\N)C(F)(Cl)CO -> N[C@@H]1OC[C@@](F)(Cl)[C@H]1N | 52.8 ± 0.6 | -5.4 ± 0.6
C=C1C(=C=N)C=NC1(C)C -> C=C1C(C)(C)N=CC12C=N2 | 59.5 ± 0.7 | 20.2 ± 0.7
C/C=N/C1=C(CC)COC1=S -> C/C=N/[C@@]12C(=S)OC[C@@H]1[C@@H]2C | 72.0 ± 0.8 | 14.7 ± 0.8
C/C=N/C1=C(CC)COC1=S -> CC/N=C1/C(=S)OCC12CC2 | 78.4 ± 2.1 | 23.7 ± 0.8
C/C=N/C1=C(CC)COC1=S -> C/C=N/C1=C(S)OCC12CC2 | 92.9 ± 0.8 | 28.8 ± 0.8
CNC(C)(CO)NC=S -> CNC(C)(CO)/N=C/S | 38.1 ± 0.7 | 10.2 ± 0.6
CNC(C)(CO)NC=S -> CN[C@@]1(C)CO[C@H](S)N1 | 40.3 ± 0.7 | 6.1 ± 0.7
CNC(C)(CO)NC=S -> C[NH2+]C(C)(CO)/N=C/[S-] | 42.8 ± 0.6 | 28.7 ± 0.6
CNC(C)(CO)NC=S -> C[C@@]1(CO)NC[C@H](S)N1 | 69.0 ± 0.7 | -1.0 ± 0.6
CNC(C)(CO)NC=S -> C=O.CNC(C)NC=S | 95.3 ± 0.6 | 21.9 ± 0.6
O[SiH2]C1=CCCNO1 -> N=CCCC(=O)[SiH2]O | 43.2 ± 0.6 | -31.1 ± 0.6
O[SiH2]C1=CCCNO1 -> C1=CONCC1.O=[SiH2] | 64.7 ± 0.6 | 46.1 ± 0.6
O[SiH2]C1=CCCNO1 -> NC1CC=C([SiH2]O)O1 | 69.7 ± 2.1 | -37.7 ± 0.6
Cc1ncc(CO)o1.Cn1onc(N)c1=N -> Cc1ncc(CO)o1.Cn1o[nH]c(=N)c1=N | 66.4 ± 2.3 | 17.7 ± 1.1
C=C(F)[C@@]1(F)NOC[C@@]1(O)S -> C/C(F)=C(/F)NOCC(O)=S | 35.1 ± 0.8 | 1.5 ± 0.8
C=C(F)[C@@]1(F)NOC[C@@]1(O)S -> C=C(F)C1(F)NOCC1=S.O | 41.2 ± 0.8 | 11.1 ± 0.8
C=C(F)[C@@]1(F)NOC[C@@]1(O)S -> C=C(F)C1=NOCC1(O)S.F | 44.2 ± 0.8 | -2.5 ± 0.8
C=C(F)[C@@]1(F)NOC[C@@]1(O)S -> C=C(F)C1(F)NOCC1=O.S | 51.2 ± 0.8 | 10.4 ± 0.8
C=C(F)[C@@]1(F)NOC[C@@]1(O)S -> C=C(F)C1(F)NOC=C1O.S | 66.7 ± 0.8 | 17.5 ± 0.8
C=C(F)[C@@]1(F)NOC[C@@]1(O)S -> C=C(F)[C@@]1(F)[NH2+]O[CH-][C@@]1(O)S | 81.2 ± 0.8 | 77.4 ± 0.8
CCC(C)C(C)=C=NC -> C/N=C/[C@]1(C)[C@H](C)[C@@H]1C | 57.5 ± 2.1 | -1.8 ± 0.6
CCC(C)C(C)=C=NC -> C/C=C(C)/C=N\C.C=C | 59.1 ± 0.6 | 22.0 ± 0.6
CCC(C)C(C)=C=NC -> C=CCC.CC#CNC | 65.2 ± 0.7 | 38.7 ± 0.6
CCC(C)C(C)=C=NC -> CCC1C[NH+](C)[C-]=C1C | 67.8 ± 0.6 | 35.2 ± 0.6
C[C@@H]1C[C@H](N)[C@]1(C)F -> C=C1[C@H](C)C[C@@H]1N.F | 56.7 ± 0.6 | 20.0 ± 0.6
C[C@@H]1C[C@H](N)[C@]1(C)F -> C[C@H]1[C@@H](N)C[C@@]1(C)F | 75.8 ± 0.6 | 0.9 ± 0.6
C[C@@H]1C[C@H](N)[C@]1(C)F -> C[C@H](CC=N)[C@@H](C)F | 91.0 ± 0.6 | -2.6 ± 0.6
C[C@@H]1C[C@H](N)[C@]1(C)F -> CC(C)C(C)(F)C=N | 92.6 ± 0.6 | -4.7 ± 0.6
CCC(Cl)(Br)C=N -> Br.C/C=C(\Cl)C=N | 49.5 ± 0.5 | 13.3 ± 0.5
CCC(Cl)(Br)C=N -> C/C=C(\Br)C=N.Cl | 55.2 ± 0.5 | 15.7 ± 0.5
CCC(Cl)(Br)C=N -> Br.CCC(Cl)=C=N | 61.5 ± 2.1 | 27.8 ± 0.5
CCC(Cl)(Br)C=N -> C[C@@H](Br)[C@H](Cl)C=N | 66.9 ± 0.5 | -2.0 ± 0.5
CCC(Cl)(Br)C=N -> CCC(Br)=C=N.Cl | 67.0 ± 0.5 | 25.1 ± 0.5
CCC(Cl)(Br)C=N -> C#N.CCC(Cl)Br | 103.8 ± 2.1 | 9.0 ± 0.5
CBN(OCC(C)=S)C(F)F -> CB(NC(F)F)OCC(C)=S | 84.2 ± 0.8 | -81.6 ± 0.8